Substituent effects on [R]c1ccccc1 with hydrogen bromide (addition), computed (gas phase, no zero-point energy; relative to separate molecules; lowest routes found; machine-learned potential, ±0.8 kcal/mol)

R = oxiranyl: Br.c1ccc(C2CO2)cc1 → Br[C@@H]1C=CC=C([C@H]2CO2)C1

| R | barrier (kcal/mol) | reaction energy (kcal/mol) |
|---|---|---|
| isopropyl | 39.3 | 10.7 |
| oxiranyl | 41.0 | 11.4 |
| dihydroxyboryl | 41.1 | 9.5 |
| carboxymethyl | 41.4 | 10.4 |
| ethynyl | 42.7 | 11.3 |
| chloro | 43.0 | 11.6 |